Isomers, calculated energies in kcal/mol (electronic energies, gas phase; best shapes found; from a machine-learned potential, ±0.5 kcal/mol)

isomer,energy
COC(CC(C)=N)SC,0.0
C=C(N)CC(OC)SC,1.8
[CH-]=C([NH3+])CC(OC)SC,76.2

isomer,energy
NCC(=O)C=O,0.0
C=C1OC1ON,69.8
NOC1CC1=O,70.7